Loss of isocyanic acid, calculated (electronic energies, gas phase; products apart; closed-shell steps only; ±0.6 kcal/mol)

(barrier, reaction energy; kcal/mol)
NC(=O)n1ccc(=O)cc1>>N=C=O.O=c1cc[nH]cc1  60  16
NCN(C=O)CC(N)=O>>CN(C=O)CN.N=C=O  91  19
CN(C=O)CC(N)=O>>N=C=O.[CH2-]/[N+](C)=C\O  73  74
NC(=O)/C(=C\F)CO>>N=C=O.OC/C=C/F  82  21
NC(=O)n1ccc(=O)cc1>>N=C=O.O=C1C=CN=CC1  66  34
CCC(C)(CF)C(N)=O>>CCC(C)CF.N=C=O  89  17
NC(=O)CN(C=O)CCl>>CN(C=O)CCl.N=C=O  88  17
CN(C)CN(C=O)CC(N)=O>>N=C=O.[CH2-]/[N+](=C\O)CN(C)C  75  75
NC(=O)CN(C=O)COC(F)(F)F>>CN(C=O)COC(F)(F)F.N=C=O  88  17
CC(C)C(N)N=C=O>>CC(C)C=N.N=C=O  38  16
CN1CC1C(N)=O>>CN1CC1.N=C=O  86  21
N#CCCN(C=O)CC(N)=O>>CN(C=O)CCC#N.N=C=O  92  18